[4+2] cycloaddition, calculated (gas phase, no zero-point energy; relative to separate molecules; machine-learned potential, ±0.8 kcal/mol)

reaction energy, barrier in kcal/mol
- C#CC12[CH-][S+]1O2.NCC1=C(O)N1 → NCC12C=[C-]C34O[S+]3C4C1(O)N2: -68.4, 14.6
- COC1=NC1=O.S=C1C=CCO1 → COC1=N[C@]12O[C@@H]1C=C(OC1)S2: +43.4, 54.1
- COC1=NC1=O.S=C1C=CCO1 → COC1=N[C@]12O[C@H]1C=C(OC1)S2: +43.2, 52.9
- C=NC#CCl.FC1=CNCN1 → F[C@]12CN=C=C(Cl)[C@H]1NCN2: -40.6, 14.2
- C#CCC=C=O.C=CC(=C)F → O=C=CCC1=CCC=C(F)C1: -61.0, 26.1
- C=C(O)C(O)Br.C=NC(=S)Cl → O[C@H](Br)[C@]1(O)CCN=C(Cl)S1: -42.8, 11.4